Computed barriers and reaction energies (gas phase, no zero-point energy; relative to separate molecules; products apart, ions in contact; closed-shell steps only)

reactant: CC1C(C)(C)C[C:2]([CH3:1])=[C:3]1C
product: C[C@@H]1C(C)(C)C[C@H:2]2[CH2:1][C@@:3]12C
bonds: broken C1–H4; formed C1–C3, C2–H4
barrier: 78.1 ± 0.4 kcal/mol
reaction energy: 13.2 ± 0.4 kcal/mol

reactant: CC1=C(C)[CH2:3]C(C)(C)[CH:1]1[CH3:2]
product: CC1=[CH:1]C(C)(C)[CH:3]=C1C.[CH4:2]
bonds: broken C1–C2, C3–H4; formed C2–H4
barrier: 80.7 ± 0.5 kcal/mol
reaction energy: 17.1 ± 0.4 kcal/mol

reactant: CCO[C:1](C)([OH:2])[F:3]
product: CCO[C:1](C)=[O:2].[FH:3]
bonds: broken C1–F3, O2–H4; formed F3–H4
barrier: 29.3 ± 0.5 kcal/mol
reaction energy: -1.6 ± 0.5 kcal/mol

reactant: CC[O:1][C:2](C)(F)[OH:3]
product: CC[OH:1].C[C:2](F)=[O:3]
bonds: broken O1–C2, O3–H4; formed O1–H4
barrier: 42.9 ± 0.5 kcal/mol
reaction energy: 8.1 ± 0.5 kcal/mol

reactant: CCO[C:1](O)([CH3:2])[F:3]
product: CCO[C:1](O)=[CH2:2].[FH:3]
bonds: broken C1–F3, C2–H4; formed F3–H4
barrier: 46.3 ± 0.5 kcal/mol
reaction energy: 24.2 ± 0.5 kcal/mol

reactant: C[CH2:1][O:2][C:3](C)(O)[F:4]
product: C[C:3](O)=[O:2].C[CH2:1][F:4]
bonds: broken C1–O2, C3–F4; formed C1–F4
barrier: 72.4 ± 0.5 kcal/mol
reaction energy: 0.8 ± 0.5 kcal/mol

reactant: CC[O:1][C:2](O)(F)[CH3:3]
product: CC[OH:1].O[C:2](F)=[CH2:3]
bonds: broken O1–C2, C3–H4; formed O1–H4
barrier: 78.0 ± 0.5 kcal/mol
reaction energy: 33.1 ± 0.5 kcal/mol

reactant: O=C1C(=C=S)/C(=N/[CH3:1])C1=[C:2]=O
product: O=C1C(=C=S)C(N=[CH2:1])=C1[CH:2]=O
bonds: broken C1–H3; formed C2–H3
barrier: 36.5 ± 0.8 kcal/mol
reaction energy: 9.7 ± 0.8 kcal/mol

reactant: C1NC[C:4](=[O:3])O1.C1SC(=[S:1])[NH:2]1
product: C1NC[C:4]([S:1]C2=[N:2]CS2)([OH:3])O1
bonds: broken N2–H5; formed S1–C4, H5–O3
barrier: 14.8 ± 0.8 kcal/mol
reaction energy: 7.9 ± 0.8 kcal/mol

reactant: C[S+](C)[CH2-:2].O=C=[CH2:1]
product: C[S+](C)[CH3:2].[O-]C#[CH:1]
bonds: broken C1–H3; formed H3–C2
barrier: 12.0 ± 0.5 kcal/mol
reaction energy: 0.8 ± 0.5 kcal/mol

reactant: O=[C:2]=[CH2:1].[CH2-][S+:3](C)[CH3:4]
product: [CH2-][S+:3](C)[CH2:1][C:2](=O)[CH3:4]
bonds: broken S3–C4; formed C1–S3, C2–C4
barrier: 38.1 ± 0.5 kcal/mol
reaction energy: -28.6 ± 0.5 kcal/mol

reactant: C=[C:1]=[O:2].[CH2-][S+:3](C)[CH3:4]
product: C=[C:1]([O:2][CH3:4])[S+:3]([CH2-])C
bonds: broken S3–C4; formed C1–S3, O2–C4
barrier: 50.3 ± 2.1 kcal/mol
reaction energy: -2.6 ± 0.5 kcal/mol

reactant: C1CN1C[CH:2]=[S:1].SN[CH2:4]C=[CH2:3]
product: SN/[CH:4]=C\[CH2:3][S:1][CH2:2]CN1CC1
bonds: broken C4–H5; formed S1–C3, C2–H5
barrier: 20.4 ± 0.8 kcal/mol
reaction energy: -27.4 ± 0.8 kcal/mol

reactant: C(=[S:1])[CH2:2]N1CC1.SNC[CH:4]=[CH2:3]
product: SNC[CH:4]([S:1]/C=[CH:2]/N1CC1)[CH3:3]
bonds: broken C2–H5; formed S1–C4, H5–C3
barrier: 21.7 ± 0.8 kcal/mol
reaction energy: -28.7 ± 0.8 kcal/mol

reactant: S=[CH:1]CN1CC1.SNC[CH:3]=[CH2:2]
product: S=[C:1](CN1CC1)[CH:3](CNS)[CH3:2]
bonds: broken C1–H4; formed C1–C3, H4–C2
barrier: 39.2 ± 0.8 kcal/mol
reaction energy: -30.7 ± 0.8 kcal/mol

reactant: C[CH:1]([NH2:2])[CH:3]=C=[C:4]=C=O
product: C[CH:1]=[NH:2].O=C=[CH:4]C#[CH:3]
bonds: broken C1–C3, N2–H5; formed C4–H5
barrier: 37.1 ± 0.6 kcal/mol
reaction energy: 15.1 ± 0.6 kcal/mol

reactant: C[CH:1](C=C=C=[C:3]=O)[NH2:2]
product: C/[CH:1]=C/C#C[C:3](=O)[NH2:2]
bonds: broken C1–N2; formed N2–C3
barrier: 44.7 ± 0.6 kcal/mol
reaction energy: -27.5 ± 0.6 kcal/mol

reactant: N[CH:2]([CH3:1])[CH:3]=C=[C:4]=C=O
product: N[CH:2]=[CH2:1].O=C=[CH:4]C#[CH:3]
bonds: broken C1–H5, C2–C3; formed C4–H5
barrier: 45.5 ± 0.6 kcal/mol
reaction energy: 18.1 ± 0.6 kcal/mol

reactant: CC([NH2:1])[CH:2]=C=C=C=O
product: CC([NH3+:1])[C:2]#CC#C[O-]
bonds: broken C2–H3; formed N1–H3
barrier: 52.0 ± 0.6 kcal/mol
reaction energy: 36.9 ± 0.6 kcal/mol

reactant: CC(C=C=[C:2]=[C:3]=O)[NH2:1]
product: CC1C=C=[CH:2][C:3](=O)[NH:1]1
bonds: broken N1–H4; formed N1–C3, C2–H4
barrier: 67.4 ± 0.8 kcal/mol
reaction energy: -10.0 ± 0.6 kcal/mol

reactant: CCC(C[OH:1])P(CCl)[C:2]#CN
product: CC[C@H]1C[O:1][C@H:2]([C]N)P1CCl
bonds: broken O1–H3; formed O1–C2, C2–H3
barrier: 53.8 ± 0.8 kcal/mol
reaction energy: 5.5 ± 0.8 kcal/mol

reactant: CCC(C[OH:1])P(CCl)[C:2]#[C:3]N
product: CCC1C[O:1]/[C:2](=[CH:3]/N)P1CCl
bonds: broken O1–H4; formed O1–C2, C3–H4
barrier: 54.2 ± 0.8 kcal/mol
reaction energy: -23.2 ± 0.8 kcal/mol

reactant: CCC(C[OH:1])P(C#[C:2]N)CCl
product: CC[C@H]1C[O:1][C@@H:2](N)C#P1CCl
bonds: broken O1–H3; formed O1–C2, C2–H3
barrier: 62.8 ± 0.8 kcal/mol
reaction energy: 37.6 ± 0.8 kcal/mol

reactant: CCC(CO)P(CCl)[C:1]#C[NH2:2]
product: CCC(CO)P(CCl)[CH:1]=C=[NH:2]
bonds: broken N2–H3; formed C1–H3
barrier: 73.1 ± 0.8 kcal/mol
reaction energy: -10.3 ± 0.8 kcal/mol

reactant: CCC(CO)[P:1](C#C[NH2:2])[CH2:3]Cl
product: CCC(CO)[P:1]=C=C=[NH:2].Cl[CH3:3]
bonds: broken P1–C3, N2–H4; formed C3–H4
barrier: 83.7 ± 0.8 kcal/mol
reaction energy: 22.9 ± 0.8 kcal/mol

reactant: CC[CH:1](P(C#CN)CCl)[CH2:2][OH:3]
product: CC[CH2:1]P(C#CN)CCl.[CH2:2]=[O:3]
bonds: broken C1–C2, O3–H4; formed C1–H4
barrier: 90.9 ± 0.8 kcal/mol
reaction energy: 17.5 ± 0.8 kcal/mol